Partners for CC(F)=C=O: lowest calculated barriers found (gas phase, no zero-point energy; relative to separate molecules; from a machine-learned potential, ±3 kJ/mol)

barrier and reaction energy in kJ/mol
phenol → C/C(F)=C(\O)C1C=CC=CC1=O   70   -56
methanol → CO/C(O)=C(/C)F   85   -102
imidazole → C/C(F)=C1/OC2NC=CN12   94   52
pyrrole → C[C@H](F)C(=O)[C@@H]1C=CC=N1   116   -108
phosphine → CC(F)(P)C=O   121   -155
trimethylamine → CN(C)CC(C)(F)C=O   135   -165
pyridine → C[C@]1(F)C(=O)[C@H]2C=C[C@@H]1N=C2   136   -99